Isomers by computed energy, kcal/mol (gas phase, no zero-point energy; best shapes found)

| isomer | energy |
|---|---|
| C=C/C(=C/F)C(N)=O | 0.0 |
| N=C1OC[C@H]2[C@@H](F)[C@@H]12 | 13.8 ± 0.6 |
| NC1=C2[C@@H](CO1)[C@H]2F | 49.3 ± 0.6 |
| N=C=C1[C@@H](CO)[C@H]1F | 53.7 ± 0.6 |

---

| isomer | energy |
|---|---|
| O[C@@H]1NC(=S)C2(CCC2)[C@H]1S | 0.0 |
| N=C1S[C@@H](O)[C@@H](S)C12CCC2 | 5.5 ± 0.8 |
| O=CNC(=S)C1(CS)CCC1 | 8.1 ± 0.8 |
| NC(=S)C1(C(S)C=O)CCC1 | 8.3 ± 0.8 |
| N[C@@H]1SS[C@@H](C=O)C12CCC2 | 11.5 ± 0.8 |
| NC(=S)C1([C@@H]2S[C@@H]2O)CCC1 | 14.2 ± 0.8 |
| N=C(S)C1(C(S)C=O)CCC1 | 21.4 ± 0.8 |

---

| isomer | energy |
|---|---|
| O=COCCc1cccs1 | 0.0 |
| O=COC/C=C1/C=CCS1 | 15.0 ± 0.7 |
| O[C@@H]1OCC=C2SC=C[C@H]21 | 23.1 ± 0.7 |
| C=C=CC(=S)CCOC=O | 45.0 ± 0.7 |
| O=COCCC=C=CC=S | 47.3 ± 0.7 |

---

| isomer | energy |
|---|---|
| COCCC(=[OH+])CC(=O)O | 0.0 |
| COCC/C(O)=C/C(O)=[OH+] | 2.5 ± 0.4 |
| COCCC(=O)CC(O)=[OH+] | 23.1 ± 0.4 |

---

| isomer | energy |
|---|---|
| CC(=O)CC(=O)C(C)=P | 0.0 |
| C=C(P)C(=O)CC(C)=O | 3.6 ± 0.6 |
| C=C1CC(=O)C(C)(P)O1 | 4.0 ± 0.6 |
| C=C(O)CC(=O)C(C)=P | 12.0 ± 0.6 |
| C=C(O)CC(=O)C(=C)P | 15.1 ± 0.6 |
| C=C1C[C@@]2(O)P[C@@]2(C)O1 | 16.2 ± 0.6 |
| CPC1(C)O[C]CC1=O | 43.9 ± 0.6 |

---

| isomer | energy |
|---|---|
| CC(=O)OC(C[N+](=O)[O-])C(F)F | 0.0 |
| CC(=O)OC1CN(O)OC1(F)F | 0.5 ± 0.9 |
| CC(=O)OC(CON=O)C(F)F | 3.1 ± 0.8 |
| CC(=O)OC(/C=[N+](\[O-])O)C(F)F | 13.7 ± 0.8 |
| CC(=O)OC(/C=[N+](/[O-])O)C(F)F | 15.3 ± 0.8 |